Isomers by computed energy, kcal/mol (gas phase, no zero-point energy; best shapes found; ±0.5 kcal/mol)

N=C(F)/C=C/CBr < N=C(F)[C@H]1C[C@@H]1Br < N=C=CC(Br)CF < C[C@H](Br)[C@@H]1N=C1F
0.0, 9.1, 19.5, 34.3

Cn1ccnc1CP < CN1C=CN/C1=C\P < C[N+]1=CC[N-]/C1=C\P
0.0, 18.6, 54.4